Easiest reactions found, calculated (gas phase, electronic energies; reactants and products apart; closed-shell steps only; from a machine-learned potential)

reaction, barrier, reaction energy (kcal/mol)
C=CC(=C)NC(C)CBr -> CC(CBr)NC1=CCC1 | 45.3 ± 0.6 | +8.3 ± 0.6
C=CC(=C)NC(C)CBr -> C=CC(C)=N.C=CCBr | 56.9 ± 0.6 | +18.6 ± 0.6
C=CC(=C)NC(C)CBr -> Br.C=CC(=C)NC(=C)C | 62.8 ± 0.7 | +18.4 ± 0.7
C=CC(=C)NC(C)CBr -> C[C@@H](CBr)/N=C1\C[C@@H]1C | 69.5 ± 2.1 | +17.9 ± 0.6
CC=C=C(C)SC(C)(C)[SiH2]C -> C/C=C/C(C)=S.C=C(C)[SiH2]C | 40.7 ± 0.8 | +3.4 ± 0.8
CC=C=C(C)SC(C)(C)[SiH2]C -> CC=C=C(C)S[SiH](C)C(C)C | 60.5 ± 0.8 | -24.0 ± 0.8
CC=C=C(C)SC(C)(C)[SiH2]C -> CC=C=C(C)S.C[SiH]=C(C)C | 78.7 ± 0.8 | +42.4 ± 0.8
C=C(C)[C@@H](C)[C@H](C=N)SC -> CS[C@H]1C=NC(C)(C)[C@H]1C | 73.4 ± 0.7 | -15.9 ± 0.7
C=C(C)[C@@H](C)[C@H](C=N)SC -> C=C(C)C(C)/C(=C\N)SC | 91.5 ± 0.7 | +0.3 ± 0.7
C=C(C)[C@@H](C)[C@H](C=N)SC -> C[C@H]1[C@H](C=N)SCC1(C)C | 91.6 ± 0.7 | -19.4 ± 0.7
C=C(C)[C@@H](C)[C@H](C=N)SC -> C#N.C=C(C)C(C)CSC | 96.1 ± 0.7 | +11.5 ± 0.7
FCC1CC(=S)C1 -> FCC1C=C(S)C1 | 58.5 ± 0.5 | +6.0 ± 0.5
FCC1CC(=S)C1 -> C=C1CC(=S)C1.F | 66.9 ± 0.5 | +14.8 ± 0.5
FCC1CC(=S)C1 -> CC(=S)/C=C/CF | 76.4 ± 0.5 | -6.1 ± 0.5
FCC1CC(=S)C1 -> FC1CCC(=S)C1 | 78.0 ± 0.5 | -22.6 ± 0.5
FCC1CC(=S)C1 -> C=C(CF)CC=S | 79.0 ± 0.5 | +1.8 ± 0.5
C=[N+]([BH2-]C)CCC#N -> BN(CC)CCC#N | 41.0 ± 0.6 | -24.2 ± 0.6
C=[N+]([BH2-]C)CCC#N -> C=C=NC[N+](=C)[BH2-]C | 46.3 ± 0.6 | +30.9 ± 0.6
C=[N+]([BH2-]C)CCC#N -> C=CC#N.C=[NH+][BH2-]C | 79.5 ± 0.6 | +23.1 ± 0.6
C=[N+]([BH2-]C)CCC#N -> C=NBC.CCC#N | 86.0 ± 0.6 | -9.1 ± 0.6
C=[N+]([BH2-]C)CCC#N -> C=[N+]([BH2-]C)CC1C=N1 | 89.5 ± 2.1 | +43.8 ± 0.6
FC1(Cl)NCS1.NC1=NOC1=O -> N/C(=N/O)C(=O)N1CSC1(F)Cl | 26.3 ± 0.8 | -27.9 ± 0.9
C#C/C(=N\CCC)N(C)C -> C=C=C(/N=C/CC)N(C)C | 35.8 ± 0.7 | +4.9 ± 0.7
C#C/C(=N\CCC)N(C)C -> C=NC(=C=CCC)N(C)C | 71.4 ± 0.8 | +8.0 ± 0.7
C=C(C=N)C(C)C=S -> CC(C=S)C1=CNC1 | 59.9 ± 0.6 | +21.3 ± 0.6
C=C(C=N)C(C)C=S -> CC1CSCC1=C=N | 61.0 ± 2.1 | -6.7 ± 0.6
C=C(C=N)C(C)C=S -> C=C(C=N)/C(C)=C\S | 65.6 ± 0.6 | -0.3 ± 0.6
C=C(C=N)C(C)C=S -> C[C@@]1(C=N)C[C@@H]1C=S | 80.6 ± 2.1 | +5.0 ± 0.6
C=C(C=N)C(C)C=S -> C#N.C=CC(C)C=S | 107.3 ± 2.1 | +14.3 ± 0.6
FC(Cl)(Cl)C1CN2ON12.O=C=C(O)N=O -> O=C(/C(O)=N/[O-])N1CC(C(F)(Cl)Cl)[N+]1=O | 14.3 ± 2.3 | -54.5 ± 2.3
C=CC(CC)C(=O)NC -> C/C=C/CC.CN=C=O | 58.4 ± 0.6 | +17.2 ± 0.6
C=CC(CC)C(=O)NC -> C=C/C(CC)=C(/O)NC | 65.3 ± 0.6 | +21.6 ± 0.6
C=CC(CC)C(=O)NC -> CCC1CCN(C)C1=O | 80.7 ± 2.1 | -16.2 ± 0.6
C=CC(CC)C(=O)NC -> C=CCCC.CN=C=O | 85.6 ± 0.6 | +19.3 ± 0.6
CCC1(CCl)C=C(C)NC1 -> CCC1=CC(C)=NC1.CCl | 70.5 ± 0.7 | +12.0 ± 0.7
CCC1(CCl)C=C(C)NC1 -> [CH2-]C1=CC(CC)(CCl)C[NH2+]1 | 78.9 ± 0.7 | +54.4 ± 0.7
CCC1(CCl)C=C(C)NC1 -> CC/C(=C/C(C)=N)CCCl | 92.6 ± 0.7 | +7.3 ± 0.7
CCC1(CCl)C=C(C)NC1 -> CC/C(=C\C(C)=N/C)CCl | 108.9 ± 0.7 | +15.5 ± 0.7
CO[Si@@]1(O)C[C@H](N)C/C1=N\O -> CO[Si@@]1(O)C[C@@H](C/C=N\O)N1 | 56.1 ± 0.8 | -3.8 ± 0.8
CO[Si@@]1(O)C[C@H](N)C/C1=N\O -> CO[Si@@]1(O)C[C@H](N)C=C=N1.O | 57.5 ± 0.8 | -4.9 ± 0.8
CO[Si@@]1(O)C[C@H](N)C/C1=N\O -> CO[Si]1(O)C=CC/C1=N\O.N | 60.5 ± 0.8 | +13.1 ± 0.8
CO[Si@@]1(O)C[C@H](N)C/C1=N\O -> C=C(NO)[Si](O)(CC=N)OC | 62.6 ± 0.8 | +16.4 ± 0.8
CO[Si@@]1(O)C[C@H](N)C/C1=N\O -> CO[Si@@]1([O-])[NH2+][C@@H](C)C/C1=N\O | 76.8 ± 0.8 | +3.9 ± 0.8
CO[Si@@]1(O)C[C@H](N)C/C1=N\O -> CO[Si](C)(O)/C(CC=N)=N/O | 93.4 ± 0.8 | +6.1 ± 0.8